Calculated reactions, lowest barriers found (gas phase, electronic energies; reactants and products apart)

Reactant: COCC(CCO)C(=O)O
Product: COCC1CCOC1(O)O
Barrier: 180 ± 2 kJ/mol
Reaction energy: 15 ± 2 kJ/mol

Reactant: COCC(CCO)C(=O)O
Product: C=CC(COC)C(=O)O.O
Barrier: 304 ± 2 kJ/mol
Reaction energy: 56 ± 2 kJ/mol

Reactant: COCC(CCO)C(=O)O
Product: COCCCCO.O=C=O
Barrier: 344 ± 2 kJ/mol
Reaction energy: -27 ± 2 kJ/mol

Reactant: COCC(CCO)C(=O)O
Product: COCC(=C=O)CCO.O
Barrier: 350 ± 2 kJ/mol
Reaction energy: 146 ± 2 kJ/mol

Reactant: COCC(CCO)C(=O)O
Product: C=O.COCC(C)C(=O)O
Barrier: 394 ± 2 kJ/mol
Reaction energy: 76 ± 2 kJ/mol

Reactant: COCC(CCO)C(=O)O
Product: C[C@@H](CO)[C@@H](CO)C(=O)O
Barrier: 461 ± 9 kJ/mol
Reaction energy: -33 ± 2 kJ/mol

Reactant: O=C(O)C(Cl)CS
Product: OC1(O)SCC1Cl
Barrier: 201 ± 2 kJ/mol
Reaction energy: 75 ± 2 kJ/mol

Reactant: O=C(O)C(Cl)CS
Product: O=C(O)C(S)CCl
Barrier: 209 ± 2 kJ/mol
Reaction energy: -8 ± 2 kJ/mol

Reactant: O=C(O)C(Cl)CS
Product: C=S.OC(O)=CCl
Barrier: 226 ± 2 kJ/mol
Reaction energy: 227 ± 2 kJ/mol

Reactant: O=C(O)C(Cl)CS
Product: O.O=C1SCC1Cl
Barrier: 228 ± 2 kJ/mol
Reaction energy: 80 ± 2 kJ/mol

Reactant: O=C(O)C(Cl)CS
Product: Cl.O=C(O)/C=C/S
Barrier: 270 ± 2 kJ/mol
Reaction energy: 49 ± 2 kJ/mol

Reactant: O=C(O)C(Cl)CS
Product: OC(O)=C(Cl)CS
Barrier: 316 ± 2 kJ/mol
Reaction energy: 90 ± 2 kJ/mol

Reactant: O=C(O)C(Cl)CS
Product: O=C=O.SCCCl
Barrier: 329 ± 2 kJ/mol
Reaction energy: -34 ± 2 kJ/mol

Reactant: O=C(O)C(Cl)CS
Product: C=S.O=C(O)CCl
Barrier: 368 ± 2 kJ/mol
Reaction energy: 122 ± 2 kJ/mol

Reactant: CC1(C)CNP1Br
Product: C=C(C)CNPBr
Barrier: 211 ± 9 kJ/mol
Reaction energy: 30 ± 2 kJ/mol

Reactant: CC1(C)CNP1Br
Product: CC(C)=CNPBr
Barrier: 245 ± 2 kJ/mol
Reaction energy: 16 ± 2 kJ/mol

Reactant: CC1(C)CNP1Br
Product: CC(C)(C=N)PBr
Barrier: 248 ± 2 kJ/mol
Reaction energy: 50 ± 2 kJ/mol

Reactant: NC(=S)CCCl.O=C1CC=C1Cl
Product: N=C(CCCl)S[C@@H]1CC(=O)[C@H]1Cl
Barrier: 66 ± 4 kJ/mol
Reaction energy: -56 ± 4 kJ/mol

Reactant: NC(=S)CCCl.O=C1CC=C1Cl
Product: N[C@@H](CCCl)S[C@@]1(Cl)C=CC1=O
Barrier: 168 ± 4 kJ/mol
Reaction energy: 3 ± 4 kJ/mol

Reactant: NC(=S)CCCl.O=C1CC=C1Cl
Product: N[C@@H](CCCl)S[C@]1(Cl)C=CC1=O
Barrier: 174 ± 4 kJ/mol
Reaction energy: 0 ± 4 kJ/mol

Reactant: NC(=S)CCCl.O=C1CC=C1Cl
Product: N=C(CCCl)SC1(Cl)CCC1=O
Barrier: 177 ± 4 kJ/mol
Reaction energy: -57 ± 4 kJ/mol

Reactant: NC(=S)CCCl.O=C1CC=C1Cl
Product: O=C1C[C@@H](NC(=S)CCCl)[C@@H]1Cl
Barrier: 225 ± 4 kJ/mol
Reaction energy: -85 ± 4 kJ/mol